Lowest calculated barriers found (electronic energies, gas phase; products apart; closed-shell steps only)

C1=COC/C(=C2/CO2)N1

| product | barrier (kcal/mol) | reaction energy (kcal/mol) |
|---|---|---|
| C=C([O-])C1=[NH+]C=COC1 | 24.6 ± 2.1 | -18.8 ± 0.7 |
| C1=C[OH+]C/C(=C2/CO2)[N-]1 | 70.9 ± 0.6 | 58.8 ± 0.6 |
| CO[C]C1=NC=COC1 | 77.0 ± 0.6 | 26.8 ± 0.7 |

C=CC1=CC1SC

| product | barrier (kcal/mol) | reaction energy (kcal/mol) |
|---|---|---|
| C=CC1=CC1.C=S | 39.6 ± 0.5 | 28.5 ± 0.5 |
| C=CC1C=C1.C=S | 47.8 ± 0.5 | 33.0 ± 0.5 |
| CS[C@H]1C2=CC[C@H]21 | 70.9 ± 0.5 | 39.5 ± 0.5 |

C=NOCCC(C)O

| product | barrier (kcal/mol) | reaction energy (kcal/mol) |
|---|---|---|
| C#N.CC(O)CCO | 60.0 ± 0.6 | -25.7 ± 0.6 |
| C=CC(C)O.CN=O | 60.8 ± 0.6 | 29.9 ± 0.6 |
| CC1CCONCO1 | 62.1 ± 0.6 | 0.4 ± 0.6 |
| C=CC(C)O.C=NO | 68.8 ± 0.6 | 17.0 ± 0.6 |
| C=CCCON=C.O | 71.5 ± 0.6 | 15.6 ± 0.6 |

CC(=S)OC(C)(F)/C=C/O

| product | barrier (kcal/mol) | reaction energy (kcal/mol) |
|---|---|---|
| C=C(F)/C=C/O.CC(=O)S | 36.9 ± 0.7 | 11.2 ± 0.7 |
| C=C1O[C@](C)(F)C[C@H](O)S1 | 48.3 ± 0.7 | -9.8 ± 0.7 |
| CC(=O)S.CC(F)=C=CO | 50.0 ± 0.7 | 28.5 ± 0.7 |
| C=C1O[C@](C)(F)[C@H](CO)S1 | 54.5 ± 0.7 | -8.0 ± 0.7 |